Calculated reactions, lowest barriers found (electronic energies, gas phase; reactants and products apart; closed-shell steps only; machine-learned potential)

Start: CCC([SiH3])C(=S)SC

| product | barrier (kcal/mol) | reaction energy (kcal/mol) | kind |
|---|---|---|---|
| CC/C([SiH3])=C(/S)SC | 55.0 ± 0.6 | 12.4 ± 0.6 | [1,3] hydrogen shift |
| C=C.CS/C(S)=C/[SiH3] | 55.5 ± 0.6 | 38.9 ± 0.6 | loss of ethylene |
| CC[C@@H]1[SiH2]S[C@@H]1SC | 60.0 ± 0.6 | -12.3 ± 0.6 |  |
| CCC(C=S)[SiH2]SC | 62.0 ± 0.6 | -10.6 ± 0.6 |  |
| C=S.CCC([SiH3])C=S | 106.9 ± 0.7 | 40.1 ± 0.6 |  |

---

Start: CC1=C(NN)ONC(F)(S)S1

| product | barrier (kcal/mol) | reaction energy (kcal/mol) | kind |
|---|---|---|---|
| CC(=S)C(=O)NN.N=C(F)S | 14.4 ± 0.8 | -41.1 ± 0.8 | retro-[4+2] cycloaddition |
| CC1=C(NN)O[NH2+]C(F)([S-])S1 | 35.5 ± 0.8 | 21.1 ± 0.8 | [1,3] hydrogen shift |
| CC1=C(NN)ON=C(S)S1.F | 35.6 ± 0.8 | -0.2 ± 0.8 | loss of hydrogen fluoride |
| C/C(S)=C(\NN)ONC(F)=S | 41.2 ± 0.8 | 5.4 ± 0.8 |  |

---

Start: C=C1C[C@@H](C)C[C@H]1C

| product | barrier (kcal/mol) | reaction energy (kcal/mol) | kind |
|---|---|---|---|
| C=CCC(C)C(=C)C | 67.8 ± 0.4 | 17.6 ± 0.3 |  |
| C[C@@H]1C[C@]2(C)C[C@]12C | 84.2 ± 2.0 | 24.7 ± 0.3 |  |

---

Start: NC1CC(O)=C(O)C1

| product | barrier (kcal/mol) | reaction energy (kcal/mol) | kind |
|---|---|---|---|
| N.OC1=C(O)CC=C1 | 64.5 ± 0.6 | 14.2 ± 0.6 | loss of ammonia |
| NC1C=C(O)C(O)=C1.[H][H] | 70.7 ± 0.6 | 32.4 ± 0.6 | loss of hydrogen |
| C=C(O)C(O)CC=N | 73.3 ± 0.6 | 14.6 ± 0.6 |  |
| CC(N)CC(O)=C=O | 88.3 ± 0.6 | 18.9 ± 0.6 |  |
| C/C(O)=C(/O)CC=N | 97.2 ± 0.6 | 9.3 ± 0.6 |  |

---

Start: BC1=C=C(N)SCC1=O

| product | barrier (kcal/mol) | reaction energy (kcal/mol) | kind |
|---|---|---|---|
| BC1=CC(=N)SCC1=O | 28.5 ± 0.6 | -35.6 ± 0.6 | [1,3] hydrogen shift |
| BC1=C2C(=N)SCC12O | 42.7 ± 0.7 | 16.4 ± 0.6 |  |
| BC#CC(N)=S.C=C=O | 46.6 ± 2.1 | 8.3 ± 0.6 | retro-[4+2] cycloaddition |
| NC1=C=C2BOC2CS1 | 54.9 ± 0.6 | -20.1 ± 0.6 |  |

---

Start: CC[C@@](C=O)(SC=O)[C@@H](C)O

| product | barrier (kcal/mol) | reaction energy (kcal/mol) | kind |
|---|---|---|---|
| CC/C(=C\OC(C)O)SC=O | 46.5 ± 0.8 | 6.5 ± 0.8 | [1,3] shift of a group |
| C/C=C(/C=O)C(C)O.OC=S | 51.5 ± 0.8 | 17.4 ± 0.8 |  |
| C/C=C(\C=O)C(C)O.O=CS | 64.9 ± 0.8 | 18.6 ± 0.8 |  |
| CC=O.CCC(C=O)SC=O | 86.8 ± 0.8 | 12.7 ± 0.8 | loss of acetaldehyde |

---

Start: CN(S)C1CO1

| product | barrier (kcal/mol) | reaction energy (kcal/mol) | kind |
|---|---|---|---|
| CN(S)CC=O | 43.7 ± 0.4 | -17.5 ± 0.4 |  |
| CC(=O)N(C)S | 60.6 ± 2.1 | -40.6 ± 0.4 |  |
| C=NC1CO1.S | 64.2 ± 2.0 | 7.1 ± 0.4 | loss of hydrogen sulfide |
| C[NH+](S)C1[CH-]O1 | 76.7 ± 0.5 | 74.7 ± 0.4 | [1,3] hydrogen shift |

---

Start: C=C(OC(CSC)ON)PC

| product | barrier (kcal/mol) | reaction energy (kcal/mol) | kind |
|---|---|---|---|
| C/P=C(/C)OC(CSC)ON | 56.1 ± 0.8 | -4.9 ± 0.8 | [1,3] hydrogen shift |
| C=C=PC.CSCC(O)ON | 65.5 ± 0.8 | 20.2 ± 0.8 |  |

---

Start: NC1=C[C@@]23CO[C@@]12C3

| product | barrier (kcal/mol) | reaction energy (kcal/mol) | kind |
|---|---|---|---|
| C=C1C=C(N)C(=O)C1 | 25.0 ± 0.6 | -95.5 ± 0.6 |  |
| N=C1C=C2COC1C2 | 59.1 ± 0.6 | -17.7 ± 0.6 |  |
| NC1=CC2=CC1OC2 | 59.9 ± 0.6 | 15.5 ± 2.1 |  |

---

Start: C#COOC.O=C(O)/C=C/S

| product | barrier (kcal/mol) | reaction energy (kcal/mol) | kind |
|---|---|---|---|
| C=C(OOC)S/C=C/C(=O)O | 50.3 ± 0.8 | -48.2 ± 0.8 | addition |

---

Start: CC1(C)[C@@H]2CCC[C@@]21F

| product | barrier (kcal/mol) | reaction energy (kcal/mol) | kind |
|---|---|---|---|
| C=C(C)C1(F)CCCC1 | 68.2 ± 2.1 | -10.2 ± 0.6 |  |
| C=C(C)[C@@H]1CCC[C@H]1F | 71.0 ± 2.1 | -8.5 ± 0.6 |  |
| CC(C)C1(F)C=CCC1 | 72.9 ± 2.1 | -12.4 ± 0.6 |  |
| CC1(C)C2=C1CCC2.F | 88.5 ± 0.6 | 55.2 ± 0.6 | loss of hydrogen fluoride |

---

Start: C#CC#CN=C.C/C=C\C(N)=O

| product | barrier (kcal/mol) | reaction energy (kcal/mol) | kind |
|---|---|---|---|
| C=NC1=C=C=C[C@@H](C)[C@H]1C(N)=O | 28.7 ± 0.8 | -9.6 ± 0.8 | [4+2] cycloaddition |
| C#CC#CN(C)C(C=C)C(N)=O | 44.8 ± 2.2 | -14.7 ± 0.8 | addition |
| C=NC#CC(=C)OC(=N)/C=C\C | 49.7 ± 0.8 | -11.6 ± 0.9 | addition |